Computed reactions, easiest found (electronic energies, gas phase; products apart; closed-shell steps only)

reaction, barrier, reaction energy (kcal/mol)
CNCC(C)(O)CC(N)N -> CNCC(C)(O)CC=N.N | 63 ± 1 | +14 ± 1
CNCC(C)(O)CC(N)N -> CNCC(C)(O)/C=C/N.N | 75 ± 1 | +18 ± 1
CNCC(C)(O)CC(N)N -> C.CNCC(=O)CC(N)N | 90 ± 1 | +11 ± 1
CNCC(C)(O)CC(N)N -> CNCC(C)(C)O.N=CN | 90 ± 1 | +10 ± 1
CNCC(C)(O)CC(N)N -> CC(=O)CC(N)N.CNC | 93 ± 1 | +14 ± 1
CNCC(C)(O)CC(N)N -> CNCC(C)(CO)C(N)N | 107 ± 1 | +2 ± 1
N[C@@H]1CS[C@H]2C[C@@]12/C(O)=N/O -> N[C@@H]1CS[C@H]2C[C@@]12N=C=O.O | 41 ± 1 | -28 ± 1
N[C@@H]1CS[C@H]2C[C@@]12/C(O)=N/O -> N=CCS[C@H]1C[C@@H]1/C(O)=N/O | 103 ± 1 | +14 ± 1
CC(F)C(=S)OOF -> CC(F)/C(O[O-])=[S+]/F | 26 ± 2 | -22 ± 1
CC(F)C(=S)OOF -> C[C@@H](F)[C@@](F)([S-])[O+]=O | 38 ± 2 | -21 ± 2
CC(F)C(=S)OOF -> C[C@@H](F)[C@](F)([S-])[O+]=O | 41 ± 2 | -22 ± 2
CC(F)C(=S)OOF -> C=CC(=S)OOF.F | 63 ± 1 | +10 ± 1